[1,5] hydrogen shift: 9 computed examples (electronic energies, gas phase; closed-shell steps only; machine-learned potential)

barrier, reaction energy in kcal/mol
- NC/C(F)=C(/Cl)N=O → N/C=C(F)\C(Cl)=N/O: 26.0 ± 0.6, -15.8 ± 0.6
- C=C1N=CC1(F)CS → C=C1[NH+]=CC1(F)C[S-]: 40.5 ± 0.6, 39.8 ± 0.6
- O=CC#CC=C=CO → O=C=C=C=C/C=C/O: 53.5 ± 0.3, -15.4 ± 0.3
- O=CC#CC=C=CO → O=CC=C=CC#CO: 66.7 ± 0.3, 2.2 ± 0.3
- CC(=O)C#C/C(C)=C(\N)CN → CC(=O)C=C=C(C)/C(N)=C/N: 68.4 ± 0.8, 0.1 ± 0.8
- CC#C/C=C/CO → C=C=C=CCCO: 74.5 ± 0.3, 11.3 ± 0.3
- COC1=C(/C=C/Cl)NCC1 → COC1=CCN/C1=C/CCl: 81.0 ± 0.7, -7.1 ± 0.7
- CC1=C(S)C(=O)NC1 → Cc1c[nH]c(O)c1S: 108.7 ± 0.6, 10.9 ± 0.6
- O=C(O)Cc1ccccc1 → O=C(O)CC1=C=CC=CC1: 109.7 ± 0.5, 75.2 ± 0.5